Isomers by computed energy, kcal/mol (electronic energies, gas phase; best shapes found; from a machine-learned potential, ±0.6 kcal/mol)

CSC1(C#CC=N)CC1 < CCC(=C=C=C=N)SC < C=[S+]C(=C=C=C[NH-])CC < CCC(=C=C1C=N1)SC
0.0, 2.0, 18.4, 27.0

---

C[C@H](Cl)N1CN=C[C@H]1N < CCN1CN=C(Cl)C1N < CCN(C=N)C/N=C/Cl < C=N[C@]1(Cl)[C@H](N)N1CC
0.0, 3.4, 9.4, 31.5

---

C=C(C)/C=C(\O)C(=S)CO < C/C=C/C=C(\O)C(=S)CO < CC/C=C/C(=O)C(=S)CO < C[C@H]1C[C@@H]1C(=O)C(=S)CO < C=CC/C=C(/O)C(=S)CO < C[C@H]1C[C@@H]1[C@]1(O)OCC1=S
0.0, 0.1, 1.0, 5.3, 14.4, 23.2

---

C/C(C(=O)O)=C(/F)[SiH2]O < C[C@]1(C(=O)O)[C@@H](F)[Si@H]1O < C[C@H](C(=O)O)[C@@]1(F)O[SiH2]1 < CC1=C(O)OC1(F)[SiH2]O < O[SiH2]C1(F)CC1=C(O)O < CC(=C(O)O)C1(F)O[SiH2]1
0.0, 10.5, 24.1, 34.7, 41.2, 42.4

---

CCC(C)(N)/C(O)=C\S < CC[C@](C)(N)[C@H](O)C=S < CCC(C)([NH3+])/C(O)=C\[S-]
0.0, 2.0, 36.8

---

C/C=N/C(N)S < CCN(N)C=S < CCNNC=S < CCN1NC1S < CC[N-]/[NH+]=C/S < CC[NH+]1NC1[S-]
0.0, 8.3, 10.7, 33.5, 41.1, 46.5